Loss of methanethiol, calculated (electronic energies, gas phase; products apart; closed-shell steps only; from a machine-learned potential, ±0.6 kcal/mol)

barrier, reaction energy in kcal/mol
CS[C@@H](N)[C@@]1(O)CO1 | CS.N=CC1(O)CO1 | 55.0 | 19.2
COCC(N)(S)SC | COCC(N)=S.CS | 34.2 | 2.6
COCC(N)(S)SC | CO/C=C(\N)S.CS | 71.4 | 18.8
CO/C(N)=C(\C)NC(C)SC | C/C=N/C(C)=C(\N)OC.CS | 45.0 | 11.4
CSCC(C)C(F)=S | C=C(C)C(F)=S.CS | 55.8 | 19.1
CNCC(C)(CO)SC | CNC/C(C)=C\O.CS | 70.0 | 16.5
CNCC(C)(CO)SC | CN/C=C(/C)CO.CS | 74.6 | 20.8
CS/C(=N\CCl)NC(C)C | CC(C)N=C=NCCl.CS | 51.3 | 23.7